[3+2] cycloaddition, calculated (electronic energies, gas phase; relative to separate molecules; closed-shell steps only; ±0.8 kcal/mol)

(barrier, reaction energy; kcal/mol)
C#N.CC(=O)CO[N+](=O)[O-] | CC(=O)CON1OC=NO1 | 47.3 | 25.3
N#Cc1ccc(CO[N+](=O)[O-])cc1.O=[O+][O-] | N#CC1=C[C@@H]2OOO[C@]2(CO[N+](=O)[O-])C=C1 | 16.4 | -20.6
CO[N+](=O)[O-].c1c[nH]cn1 | CON1O[C@H]2N=CN[C@H]2O1 | 36.7 | 5.6
C=P.CC(C)CO[N+](=O)[O-] | CC(C)CON1OCPO1 | 16.3 | -22.5
C=C/C=C/OC.C=CCO[N+](=O)[O-] | C=CCON1O[C@@H](OC)[C@H](C=C)O1 | 30.9 | -8.4
C=CCCO[N+](=O)[O-].C=[N+]=[N-] | O=[N+]([O-])OCCC1CCN=N1 | 14.1 | -38.9
C#CCCO[N+](=O)[O-].[N-]=[N+]=N | O=[N+]([O-])OCCc1cnn[nH]1 | 21.5 | -63.3